Calculated reactions, lowest barriers found (gas phase, no zero-point energy; reactants and products apart)

reactant: COO.[SiH3]Cl
product: COO[SiH3].Cl
barrier: 22.7 ± 0.4 kcal/mol
reaction energy: 2.1 ± 0.3 kcal/mol

reactant: COO.[SiH3]Cl
product: COO[SiH2]Cl.[H][H]
barrier: 33.1 ± 0.3 kcal/mol
reaction energy: -19.7 ± 0.3 kcal/mol

---

reactant: C=COC.Cl[SiH2]c1ccccc1
product: CO[C@@H]1C[C@@H]2C=C[C@H]1C([SiH2]Cl)=C2
barrier: 36.0 ± 0.8 kcal/mol
reaction energy: 0.9 ± 0.8 kcal/mol

reactant: C=COC.Cl[SiH2]c1ccccc1
product: CO[C@@H]1C[C@@H]2C=C[C@H]1C=C2[SiH2]Cl
barrier: 36.6 ± 0.8 kcal/mol
reaction energy: 1.3 ± 0.8 kcal/mol

reactant: C=COC.Cl[SiH2]c1ccccc1
product: CO[C@@H]1C[C@H]2C=C[C@]1([SiH2]Cl)C=C2
barrier: 37.2 ± 0.8 kcal/mol
reaction energy: 5.5 ± 0.8 kcal/mol

reactant: C=COC.Cl[SiH2]c1ccccc1
product: CO[C@@H]1C[C@]2([SiH2]Cl)C=C[C@H]1C=C2
barrier: 39.7 ± 0.8 kcal/mol
reaction energy: 6.6 ± 0.8 kcal/mol

reactant: C=COC.Cl[SiH2]c1ccccc1
product: CO[C@@H](C)[C@H]1C=CC=C/C1=[SiH]\Cl
barrier: 53.7 ± 2.2 kcal/mol
reaction energy: 27.1 ± 0.8 kcal/mol

reactant: C=COC.Cl[SiH2]c1ccccc1
product: C=COCC1([SiH2]Cl)C=CCC=C1
barrier: 79.0 ± 0.9 kcal/mol
reaction energy: 10.9 ± 0.8 kcal/mol

---

reactant: C=COC.[SiH3]Cl
product: COC(Cl)C[SiH3]
barrier: 35.4 ± 0.4 kcal/mol
reaction energy: 3.1 ± 0.4 kcal/mol

reactant: C=COC.[SiH3]Cl
product: COCC[SiH2]Cl
barrier: 39.2 ± 0.4 kcal/mol
reaction energy: -29.9 ± 0.4 kcal/mol

reactant: C=COC.[SiH3]Cl
product: COC([SiH3])CCl
barrier: 59.4 ± 0.4 kcal/mol
reaction energy: 14.2 ± 0.4 kcal/mol

reactant: C=COC.[SiH3]Cl
product: C=C([SiH3])OC.Cl
barrier: 60.6 ± 0.4 kcal/mol
reaction energy: 23.8 ± 0.4 kcal/mol

reactant: C=COC.[SiH3]Cl
product: C.C=CO[SiH2]Cl
barrier: 67.5 ± 0.4 kcal/mol
reaction energy: -44.9 ± 0.4 kcal/mol

reactant: C=COC.[SiH3]Cl
product: C=COC[SiH3].Cl
barrier: 68.2 ± 0.4 kcal/mol
reaction energy: 26.5 ± 0.4 kcal/mol

---

reactant: C=COC.Cl[SiH2]Cl
product: COCC[SiH](Cl)Cl
barrier: 46.0 ± 0.5 kcal/mol
reaction energy: -31.9 ± 0.5 kcal/mol

reactant: C=COC.Cl[SiH2]Cl
product: C=C.CO[SiH](Cl)Cl
barrier: 48.4 ± 0.6 kcal/mol
reaction energy: -38.6 ± 0.5 kcal/mol

reactant: C=COC.Cl[SiH2]Cl
product: COC(C)[SiH](Cl)Cl
barrier: 58.7 ± 0.5 kcal/mol
reaction energy: -26.5 ± 0.5 kcal/mol

reactant: C=COC.Cl[SiH2]Cl
product: COC(CCl)[SiH2]Cl
barrier: 61.5 ± 0.5 kcal/mol
reaction energy: 13.5 ± 0.5 kcal/mol

reactant: C=COC.Cl[SiH2]Cl
product: C.C=CO[SiH](Cl)Cl
barrier: 63.3 ± 0.5 kcal/mol
reaction energy: -44.8 ± 0.5 kcal/mol

reactant: C=COC.Cl[SiH2]Cl
product: C=COC[SiH2]Cl.Cl
barrier: 71.4 ± 0.5 kcal/mol
reaction energy: 26.2 ± 0.5 kcal/mol